Lowest calculated barriers found (gas phase, electronic energies; products apart; closed-shell steps only; machine-learned potential)

reaction, barrier, reaction energy (kcal/mol)
CC1=C(Cl)N[C@H]([C@@H](C)CN)C1>>CC1=C=N[C@H]([C@@H](C)CN)C1.Cl,79 ± 2,80 ± 2
CC1=C(Cl)N[C@H]([C@@H](C)CN)C1>>C=N.CCC1CC(C)=C(Cl)N1,107 ± 1,23 ± 1
CCC/C=C/CS>>C=CCCC.C=S,56 ± 2,29 ± 1
CCC/C=C/CS>>CCCCC1CS1,56 ± 1,-3 ± 1
CCC/C=C/CS>>C=C.C=CCCS,62 ± 1,28 ± 1
CCC/C=C/CS>>C=C/C=C/CC.S,68 ± 1,17 ± 1
CCC/C=C/CS>>SCC1CCCC1,106 ± 1,-14 ± 1
C=NC(=S)C(C)O>>CC=O.CN=C=S,45 ± 1,-1 ± 1
C=NC(=S)C(C)O>>C=CO.CN=C=S,47 ± 1,8 ± 1
C=NC(=S)C(C)O>>C=N[C@]1(S)C[C@H]1O,71 ± 2,20 ± 1
C=NC(=S)C(C)O>>C=CC(=S)N=C.O,74 ± 1,14 ± 1
C[C@H](N)N[C@H]1NP(F)C1=O>>CC(N)/N=C/C(=O)P(N)F,38 ± 1,-6 ± 1
CN1CC1=N>>C=NC.[C-]#[NH+],36 ± 1,7 ± 1
CN1CC1=N>>C/N=C1/CN1,44 ± 2,2 ± 1
CC1=C=C(F)C(SS)NO1>>C[C@]12C=C(F)[C@H](NO1)SS2,19 ± 1,-41 ± 1
CC1=C=C(F)C(SS)NO1>>CC#C/C(F)=C\SS.N=O,45 ± 1,19 ± 1
C/C=C(/OC=S)N1CCNC1>>C=C/C(=N/CCNC)OC=S,59 ± 1,11 ± 1
CC#C/C(=C/O)CC>>CC#CC(C=O)CC,65 ± 1,-4 ± 1
CC#C/C(=C/O)CC>>C.C=C(C#CC)C=O,67 ± 1,13 ± 1
CC#C/C(=C/O)CC>>C=C=C=C(CC)CO,76 ± 1,15 ± 1
CC#C/C(=C/O)CC>>CC=C=C(C=O)CC,81 ± 1,-9 ± 1